Computed activation energies (gas phase, no zero-point energy; relative to separate molecules; closed-shell steps only; machine-learned potential)

reaction, barrier (kcal/mol)
C=CC1=NC(C)NO1>>C=CC(=O)/N=C(/C)N  47.8 ± 0.6
C=CC1=NC(C)NO1>>C/C=C1/N=C(C)NO1  86.6 ± 0.6
C=C(N)C(=N)N.OC=C=C(Cl)Cl>>NC1=C(N)N/C(=C/O)C(Cl)(Cl)C1  22.8 ± 0.9
C=C(N)C(=N)N.OC=C=C(Cl)Cl>>N=C(N)C(=N)CC(Cl)(Cl)/C=C/O  23.1 ± 0.8
N#CC(=S)SN>>NC1=NSC1=S  53.7 ± 0.5
N#CC(=S)SN>>NSN=C=C=S  62.8 ± 2.1
N#CC(=S)SN>>N=C=C([S-])[S+]=N  63.6 ± 2.0
N#CC(=S)SN>>N#CSC(N)=S  66.8 ± 0.5
N#CC(=S)SN>>NSC1=NC1=S  71.4 ± 2.0